[R]C=CC(=O)OC with phosphine (addition): calculated barriers for 10 substituents R (electronic energies, gas phase; relative to separate molecules; lowest routes found; ±3 kJ/mol)

R = methylthio: COC(=O)/C=C/SC.P → COC(=O)CC(P)SC

barrier, kJ/mol
COC(=O)/C=C/CC(C)=O.P → COC(=O)CC(P)CC(C)=O: 165
COC(=O)/C=C/C(F)(F)F.P → COC(=O)CC(P)C(F)(F)F: 168
C=CC(=O)OC.P → COC(=O)CCP: 172
COC(=O)/C=C/CO.P → COC(=O)CC(P)CO: 175
COC(=O)/C=C/SC.P → COC(=O)CC(P)SC: 178
CC/C=C/C(=O)OC.P → CCC(P)CC(=O)OC: 178
COC(=O)/C=C/CN.P → COC(=O)CC(P)CN: 178
COC(=O)/C=C/B(O)O.P → COC(=O)CC(P)B(O)O: 182
COC(=O)/C=C/C1CCC1.P → COC(=O)CC(P)C1CCC1: 193
COC(=O)/C=C/F.P → COC(=O)CC(F)P: 208